Lowest calculated barriers found (gas phase, no zero-point energy; products apart; closed-shell steps only; from a machine-learned potential)

# CN1PCC1CO
* C=CCO.CN=P, Ea = 254 ± 9 kJ/mol, ΔE = +132 ± 2 kJ/mol
* CN1PCCC1O, Ea = 379 ± 2 kJ/mol, ΔE = -85 ± 2 kJ/mol
* C=O.CN1CCP1, Ea = 411 ± 2 kJ/mol, ΔE = +91 ± 2 kJ/mol
# COC(C)C(=O)OC#N
* COC(C)C(=O)N=C=O, Ea = 145 ± 3 kJ/mol, ΔE = -105 ± 3 kJ/mol
* C/C=C(/O)OC#N.C=O, Ea = 279 ± 3 kJ/mol, ΔE = +136 ± 3 kJ/mol
* CO/C(C)=C(/O)OC#N, Ea = 346 ± 3 kJ/mol, ΔE = +104 ± 3 kJ/mol
* CO[C@H]1C[C@@]1(O)OC#N, Ea = 412 ± 3 kJ/mol, ΔE = +133 ± 3 kJ/mol